Calculated relative energies of isomers, kcal/mol (gas phase, no zero-point energy; best shapes found; ±0.6 kcal/mol)

CC(=N)/C(O)=C(/C)F  0.0
C=C(N)/C(O)=C(/C)F  10.2
CC1(F)CC(N)=C1O  11.4